[1,3] hydrogen shift: 6 computed examples (gas phase, no zero-point energy; closed-shell steps only; ±3 kJ/mol)

(reaction energy; kJ/mol)
CP(C)C/C(=N/O)OC(F)(F)F | CP(C)/C=C(\NO)OC(F)(F)F | +40
O=C(O)/C(COC(F)(F)F)=N/O | O=NC(COC(F)(F)F)C(=O)O | +72
CC(=O)C/C(=N/O)P(C)C | CC(=O)/C=C(\NO)P(C)C | +21
O=[N+]([O-])C/C(=N\O)[N+](=O)[O-] | O=[N+]([O-])C(/C=[N+](\[O-])O)=N/O | +47
N#CC/C=N/O | N#C/C=C/NO | +31
CC(=O)C/C(C[SiH3])=N\O | C=C(O)C/C(C[SiH3])=N\O | +42